Isomers, calculated energies in kcal/mol (gas phase, no zero-point energy; best shapes found; ±0.7 kcal/mol)

C/C(=C/C(F)C=N)C(=O)O < CC1=CC(F)CNOC1=O < C=NOC(=O)C(C)/C=C\F < C=NOC(=O)C(C)/C=C/F < CC1=CC(F)C[NH+]([O-])C1=O < CC(=C=O)/C=C(/F)CNO
0.0, 34.9, 44.3, 46.2, 53.6, 63.0